Computed reactions, easiest found (gas phase, electronic energies; products apart; from a machine-learned potential, ±0.6 kcal/mol)

Reactant: O=C1CC(Br)C(=O)N1
Product: O=C1N=C(O)CC1Br
Reaction energy: 16 kcal/mol
Barrier: 54 kcal/mol

Reactant: O=C1CC(Br)C(=O)N1
Product: O=C1CC(Br)C(O)=N1
Reaction energy: 16 kcal/mol
Barrier: 55 kcal/mol

Reactant: O=C1CC(Br)C(=O)N1
Product: Br.O=C1C=CC(=O)N1
Reaction energy: 18 kcal/mol
Barrier: 60 kcal/mol

Reactant: O=C1CC(Br)C(=O)N1
Product: C=CC(=O)NC(=O)Br
Reaction energy: 24 kcal/mol
Barrier: 77 kcal/mol

Reactant: O=C1CC(Br)C(=O)N1
Product: O=C1NC(O)=CC1Br
Reaction energy: 22 kcal/mol
Barrier: 78 kcal/mol

Reactant: O=C1CC(Br)C(=O)N1
Product: O=C1CC(Br)=C(O)N1
Reaction energy: 22 kcal/mol
Barrier: 79 kcal/mol

Reactant: O=C1CC(Br)C(=O)N1
Product: NC(=O)C(Br)C=C=O
Reaction energy: 30 kcal/mol
Barrier: 84 kcal/mol

Reactant: O=C1CC(Br)C(=O)N1
Product: N=C1OC(=O)CC1Br
Reaction energy: 18 kcal/mol
Barrier: 85 kcal/mol

Reactant: O=C1CC(Br)C(=O)N1
Product: NC(=O)CC(Br)=C=O
Reaction energy: 37 kcal/mol
Barrier: 87 kcal/mol

Reactant: O=C1CC(Br)C(=O)N1
Product: O=C=NC(=O)CCBr
Reaction energy: 15 kcal/mol
Barrier: 110 kcal/mol

Reactant: O=C1CC(Br)C(=O)N1
Product: CC(Br)C(=O)N=C=O
Reaction energy: 16 kcal/mol
Barrier: 110 kcal/mol


Reactant: CC(C)(O)[Si]1(N)CC1
Product: CC1(C)CC[Si]1(N)O
Reaction energy: -56 kcal/mol
Barrier: 34 kcal/mol

Reactant: CC(C)(O)[Si]1(N)CC1
Product: CC[Si@@]1(N)C[C@]1(C)O
Reaction energy: 0 kcal/mol
Barrier: 72 kcal/mol

Reactant: CC(C)(O)[Si]1(N)CC1
Product: C.CC(=O)[Si]1(N)CC1
Reaction energy: 9 kcal/mol
Barrier: 87 kcal/mol